[1,5] shift of a group: 12 computed examples (electronic energies, gas phase; closed-shell steps only; from a machine-learned potential)

(barrier; kcal/mol)
- [SiH3]C(/C=C/Cl)=N/CBr → C=N/C([SiH3])=C\C(Cl)Br: 27.8 ± 0.6
- FC1=CC(S)NC=N1 → FC1=NC(S)NC=C1: 34.4 ± 0.6
- C=NC=C=C(Cl)C#N → N#CC#C/C=N\CCl: 36.2 ± 0.6
- C#CC1=NC(C)C=C1 → C#CC1=CC(C)C=N1: 42.1 ± 0.6
- C=C(C=C=C1CO1)CC → CCC1=CC#CCOC1: 44.6 ± 2.0
- C=NC=C=C(Cl)C#N → N#CC/N=C\C#CCl: 44.7 ± 0.6
- C/N=N/C(=O)C#CN=C=O → C/N=N\C(=O)N=C=C=C=O: 45.3 ± 0.8
- CN/C(S)=C\C(N)=C=O → CC(=O)/C(N)=C\C(=N)S: 53.3 ± 0.6
- C=C(C=C=C1CO1)CC → CCC1=CC#COCC1: 56.1 ± 0.4
- N[C@H]1SN=C=NC2=C[C@@H]21 → NC1SN=C1N=C1C=C1: 60.8 ± 0.7
- FC/C(F)=C1/C=CC1 → C=C(F)C1=CC(F)C1: 67.3 ± 0.6
- C#C/N=C/CO → C=CN=C=CO: 103.1 ± 0.4